Easiest reactions found, calculated (gas phase, electronic energies; reactants and products apart; closed-shell steps only)

FB(F)F.OOCS
1. F.OOCSB(F)F; barrier 33.4 ± 0.6 kcal/mol, ΔE 20.4 ± 0.6 kcal/mol


C1=CCC=C1.Nc1ccc(COO)cc1
1. NC1=CC=C(COO)CC1C1C=CC=C1; barrier 44.8 ± 1.1 kcal/mol, ΔE 7.4 ± 1.1 kcal/mol  (addition)


C1=CCC=C1.COCOO
1. COCO[C@H]1C=C[C@@H](O)C1; barrier 42.0 ± 2.0 kcal/mol, ΔE -67.3 ± 0.4 kcal/mol
2. COCOOC1C=CCC1; barrier 44.7 ± 0.5 kcal/mol, ΔE -14.1 ± 0.4 kcal/mol  (addition)
3. COCOOC1CC=CC1; barrier 55.5 ± 0.4 kcal/mol, ΔE -14.9 ± 0.4 kcal/mol  (addition)


C=[N+]=[N-].CP(C)COO
1. C=P(C)(C)COO.N#N; barrier 21.9 ± 0.7 kcal/mol, ΔE -43.1 ± 0.6 kcal/mol  (substitution at carbon)
2. C[P+](C)(O)COCN=[N-]; barrier 30.5 ± 0.6 kcal/mol, ΔE -36.9 ± 2.1 kcal/mol


CNC.O=C(O)COO
1. C[NH+](C)[O-].O=C(O)CO; barrier 34.0 ± 0.6 kcal/mol, ΔE -12.9 ± 0.6 kcal/mol
2. CN(C)C(O)(O)COO; barrier 36.9 ± 0.7 kcal/mol, ΔE 1.8 ± 0.6 kcal/mol  (addition)
3. CN(C)C(=O)COO.O; barrier 40.7 ± 0.6 kcal/mol, ΔE -1.5 ± 0.6 kcal/mol


C=[O+][O-].N#CCOO
1. OOCC1=NCOO1; barrier -2.4 ± 0.6 kcal/mol, ΔE -54.5 ± 0.6 kcal/mol  ([3+2] cycloaddition)
2. C=O.N#CC(O)OO; barrier 17.3 ± 0.7 kcal/mol, ΔE -93.2 ± 0.6 kcal/mol